Loss of hydrogen: 6 computed examples (gas phase, electronic energies; products apart; closed-shell steps only; ±0.6 kcal/mol)

barrier, reaction energy in kcal/mol
C[BH-](C)[NH2+]C=O>>CB(C)NC=O.[H][H]  26  -14
BrC1N=CCO1>>Brc1ncco1.[H][H]  62  21
C/C=C(\N)C(C)(C)OCF>>C=CC(=N)C(C)(C)OCF.[H][H]  70  36
CC(C)C(C)(Cl)[SiH2]CN>>CC(C)[C@@](C)(Cl)[Si@@H]1CN1.[H][H]  76  32
C=C(CS)CCSC[SiH3]>>C=C(CS)C1CSC[SiH2]1.[H][H]  79  10
CCC(/N=C(\C)NN)=C(/C)Br>>CCC1=N/C(=N\N)CC1(C)Br.[H][H]  92  10